Calculated barriers (gas phase, no zero-point energy; relative to separate molecules; closed-shell steps only; from a machine-learned potential)

product, barrier (eV)

Reactions of OC(F)(F)S
F.O=C(F)S	1.74 ± 0.02  (loss of hydrogen fluoride)
F.OC(F)=S	1.93 ± 0.02  (loss of hydrogen fluoride)
O=C(F)F.S	1.96 ± 0.02  (loss of hydrogen sulfide)
FC(F)=S.O	1.99 ± 0.02  (loss of water)


Reactions of CC(N)(CO)CC=S
C=CS.CC(=N)CO	1.40 ± 0.03
C=C(CO)CC=S.N	3.24 ± 0.02  (loss of ammonia)
C=O.CC(N)CC=S	4.23 ± 0.02  (loss of formaldehyde)


Reactions of C=C(F)[C@H]1C=C[C@H](N)[Si@H]1O
C=C(F)[C@H]1C=C[CH-][NH2+][Si@H]1O	1.77 ± 0.03  ([1,2] shift of a group)
C=C(F)[C@H]1C=C[C@H]([NH3+])[Si-]1O	2.44 ± 0.03  ([1,3] hydrogen shift)
C=C(F)C(/C=C\CN)[SiH]=O	2.99 ± 0.03
C=C(F)C/C=C\[C@@H]1[NH2+][Si@H]1[O-]	3.06 ± 0.03


Reactions of C#C/C(N)=C\C=N\C=C
C=C=C(N)C=C=NC=C	2.19 ± 0.03  ([1,5] hydrogen shift)
C#CC(=N)C/C=N/C=C	2.85 ± 0.03  ([1,3] hydrogen shift)
C#CC(=N)/C=C/NC=C	3.18 ± 0.03  ([1,5] hydrogen shift)
C#C.C=C/N=C/C=C=N	4.34 ± 0.03  (loss of acetylene)
C#CC(N)/C=C/N=C=C	4.58 ± 0.03  ([1,5] hydrogen shift)


Reactions of C=NC1=CCN1.CNC#CCF
CNC1=C(CF)C2CNC2=NC1	0.96 ± 0.04  ([4+2] cycloaddition)
CNC1=C(CF)CN=C2NCC21	1.16 ± 0.09  ([4+2] cycloaddition)


Reactions of C=C=C(C)SC(=C)CC
CC#CCCC(=S)CC	1.07 ± 0.03  ([3,3] sigmatropic shift)
C#C[C@]1(C)S[C@@]1(C)CC	2.04 ± 0.03
C=C=C=C.CCC(C)=S	2.49 ± 0.03


Reactions of CCNN(CC)SC
C=C.CCNNSC	3.30 ± 0.02  (loss of ethylene)


Reactions of N[C@]1(F)O[C@@H]1O
N.O=CC(=O)F	0.74 ± 0.02  (loss of ammonia)
N=C(F)C(O)O	1.17 ± 0.02
NC(O)(F)C=O	1.30 ± 0.02
NC(=O)C(O)F	1.57 ± 0.02
F.N=C1OC1O	2.44 ± 0.02  (loss of hydrogen fluoride)


Reactions of C/N=C(\C)BN
CC1B(N)N1C	2.57 ± 0.02
CN/C(C)=B\N	3.43 ± 0.02  ([1,3] hydrogen shift)
B/N=C(/C)NC	5.19 ± 0.02


Reactions of CC/C=C(/O)CF
C=C(O)C(F)CC	2.86 ± 0.02  ([1,3] shift of a group)
C=C(O)/C=C\C.F	3.00 ± 0.02  (loss of hydrogen fluoride)
C.C=C/C(O)=C/F	3.39 ± 0.09  (loss of methane)
CCC#CCF.O	3.51 ± 0.02  (loss of water)
CCC=C=CF.O	3.77 ± 0.02  (loss of water)


Reactions of CCB(N)OC.N#CC1N=C1F
COB(N)CC/N=C(/F)CC#N	1.93 ± 0.09


Reactions of CC(C)C(=N)CCCl
C=CC(=N)C(C)C.Cl	2.76 ± 0.03  (loss of hydrogen chloride)
CC(C)/C(N)=C/CCl	3.05 ± 0.02  ([1,3] hydrogen shift)
CC1CCCC1=N.Cl	3.40 ± 0.02  (loss of hydrogen chloride)
C=CC.N=CCCCl	3.87 ± 0.09  (loss of propene)
CCC.N#CCCCl	4.43 ± 0.03